Lowest calculated barriers found (electronic energies, gas phase; products apart; closed-shell steps only; machine-learned potential, ±0.5 kcal/mol)

CSCOCSC
→ C=O.[CH2-][S+](C)SC: energy change 49.3 kcal/mol, barrier 61.1 kcal/mol
→ C=O.CSCSC: energy change 10.2 kcal/mol, barrier 64.5 kcal/mol
→ C=S.COCSC: energy change 27.0 kcal/mol, barrier 82.7 kcal/mol
→ CCSOCSC: energy change 6.4 kcal/mol, barrier 93.7 kcal/mol


CC(C)(C)[O+]1CC1Cl
→ CC(C)(C)OC[CH+]Cl: energy change 16.4 kcal/mol, barrier 19.5 kcal/mol
→ CC(C)C[O+]1CC1Cl: energy change 8.5 kcal/mol, barrier 27.8 kcal/mol
→ CC(C)(C)/[O+]=C\CCl: energy change -17.6 kcal/mol, barrier 37.1 kcal/mol